Isomers by computed energy, kcal/mol (electronic energies, gas phase; best shapes found; machine-learned potential, ±0.6 kcal/mol)

C[C@@H]1C(=O)SCN[C@@H]1C < C[C@@H]1C(=S)OCN[C@@H]1C < CC(=C=S)C(C)NCO < C=CNCO/C(S)=C/C
0.0, 10.4, 33.9, 40.3